Substituent effects on [R]C=CCCl with borohydride (loss of chloride), calculated (gas phase, electronic energies; relative to the pair in contact; lowest routes found; from a machine-learned potential, ±0.6 kcal/mol)

R = isopropenyl: C=C(C)/C=C/CCl.[BH4-] → B.C=CCC(=C)C.[Cl-]

barrier, kcal/mol
C=CCCl.[BH4-] → B.C=CC.[Cl-]: 18
COC/C=C/CCl.[BH4-] → B.C=CCCOC.[Cl-]: 20
C[Si](C)(C)/C=C/CCl.[BH4-] → B.C=CC[Si](C)(C)C.[Cl-]: 21
ClC/C=C/C1CC1.[BH4-] → B.C=CCC1CC1.[Cl-]: 21
CC(C)/C=C/CCl.[BH4-] → B.C=CCC(C)C.[Cl-]: 21
C/C=C/CCl.[BH4-] → B.C=CCC.[Cl-]: 22
O=C/C=C/CCl.[BH4-] → B.C=CCC=O.[Cl-]: 22
CC(=O)C/C=C/CCl.[BH4-] → B.C=CCCC(C)=O.[Cl-]: 22
C=C(C)/C=C/CCl.[BH4-] → B.C=CCC(=C)C.[Cl-]: 23